Calculated reactions, lowest barriers found (gas phase, electronic energies; products apart, ions in contact)

C=C1SC=C=C2CC12
- C=C=CCC#CC=S: Ea = 22.8 ± 0.6 kcal/mol; ΔE -8.3 ± 0.6 kcal/mol
- C#CC1=CC1.C=C=S: Ea = 58.6 ± 0.6 kcal/mol; ΔE 36.2 ± 0.6 kcal/mol
- CC1=CC=C=C=CS1: Ea = 76.7 ± 2.1 kcal/mol; ΔE -5.7 ± 0.6 kcal/mol

* * *

CC(=C=O)N(C)OCS
- C/N=C(/C)C=O.O=CS: Ea = 19.7 ± 0.7 kcal/mol; ΔE -38.6 ± 0.6 kcal/mol
- C/N=C(/C)C(=O)S.C=O: Ea = 25.0 ± 0.6 kcal/mol; ΔE -36.9 ± 0.6 kcal/mol
- C/N=C(/C)C(=O)OCS: Ea = 27.1 ± 0.6 kcal/mol; ΔE -62.1 ± 0.6 kcal/mol
- C/N=C(/C)C#[O+].C=O.[SH-]: Ea = 40.2 ± 2.1 kcal/mol; ΔE 30.0 ± 2.1 kcal/mol
- C=S.CC(=C=O)N(C)O: Ea = 43.6 ± 0.6 kcal/mol; ΔE 19.0 ± 0.6 kcal/mol